Calculated relative energies of isomers, kcal/mol (electronic energies, gas phase; best shapes found; machine-learned potential, ±0.6 kcal/mol)

| isomer | energy |
|---|---|
| CS(=O)(=O)CC([SiH3])C(=O)[O-] | 0.0 |
| CS(=O)(=O)C/C=C(\[O-])O[SiH3] | 7.9 |
| CS(=O)(=O)C/C([SiH3])=C(\[O-])O | 8.8 |
| CS(=O)([O-])=CC([SiH3])C(=O)O | 21.9 |
| C=S(=O)(O)CC([SiH3])C(=O)[O-] | 51.9 |

| isomer | energy |
|---|---|
| CC(C(=O)O)=[N+]([O-])[O-] | 0.0 |
| CC(C(=O)[O-])[N+](=O)[O-] | 5.7 |
| COC(=O)C=[N+]([O-])[O-] | 28.2 |

| isomer | energy |
|---|---|
| C#CCC(C(=O)[O-])C(F)(F)F | 0.0 |
| C#CC/C(=C(\[O-])O)C(F)(F)F | 14.8 |
| C=C=CO/C([O-])=C/C(F)(F)F | 23.3 |
| O=C1OC=[C-]CC1C(F)(F)F | 23.7 |
| C=C=CO/C([O-])=C\C(F)(F)F | 24.3 |
| [C-]#CCC(C(=O)O)C(F)(F)F | 26.4 |

| isomer | energy |
|---|---|
| O=C([O-])CCc1ccco1 | 0.0 |
| O=C1CC/C(=C\C=C/[O-])O1 | 14.9 |
| [O-]/C(O)=C\Cc1ccco1 | 22.6 |
| [O-]C1=CCC2(CC=CO2)O1 | 29.3 |
| O=C1CC/C([O-])=C/C=C\O1 | 40.7 |
| C=C([O-])OC1C=COC1=C | 50.8 |

| isomer | energy |
|---|---|
| CC(=N)C(C)(O)C[SiH3] | 0.0 |
| COC(C[SiH3])C(C)=N | 16.5 |
| CO/C(C[SiH3])=C(/C)N | 18.0 |

| isomer | energy |
|---|---|
| N=NCC1C=C(S)CC1 | 0.0 |
| NN1C[C@@H]2CCC(=S)[C@@H]21 | 8.8 |
| NN1CC2CCC(S)=C21 | 21.1 |